Computed reactions and barriers (electronic energies, gas phase; products apart; from a machine-learned potential, ±0.7 kcal/mol)

CN(CN)C(=O)[C:1](C)([OH:2])[F:3]>>CN(CN)C(=O)[C:1](C)=[O:2].[FH:3]
broken C1–F3, O2–H4; formed F3–H4
activation energy 30.3 kcal/mol, ΔE = 10.2 kcal/mol

CN(CN)C(=O)[C:1](O)([CH3:2])[F:3]>>CN(CN)C(=O)[C:1](O)=[CH2:2].[FH:3]
broken C1–F3, C2–H4; formed F3–H4
activation energy 68.7 kcal/mol, ΔE = 20.2 kcal/mol

CC(O)(F)[C:4](=O)[N:1](C)[CH2:2][NH2:3]>>CC(O)(F)[C:4](=O)[NH2:3].C[N:1]=[CH2:2]
broken N1–C4, C2–N3; formed N3–C4
activation energy 69.1 kcal/mol, ΔE = 15.9 kcal/mol

CN(CN)C(=O)[C:1](F)([CH3:2])[OH:3]>>CN(CN)C(=O)[C:1](F)=[O:3].[CH4:2]
broken C1–C2, O3–H4; formed C2–H4
activation energy 93.8 kcal/mol, ΔE = 10.6 kcal/mol